Calculated barriers for different R in [R]C(C=C)SC=C ([1,4] hydrogen shift) (gas phase, no zero-point energy; closed-shell steps only; lowest routes found; machine-learned potential, ±2 kJ/mol)

R = methylsulfonyl: C=CSC(C=C)S(C)(=O)=O → C=CC(/[S+]=C\C)=S(C)(=O)[O-]

R,barrier / kJ/mol,reaction energy / kJ/mol
dimethylphosphino,233,+98
chloromethyl,207,+100
methylsulfonyl,231,+108
bromo,210,+115
silyl,203,+83
2-hydroxyethyl,241,+113
cyano,183,+70